Calculated reaction path (gas phase, no zero-point energy; from a machine-learned potential, ±0.03 eV)

O=NO[SiH3-]CO[N+](=O)[O-] → O=NO[SiH2]CO.O=N[O-]

Reactant (Å):
C 0.15 0.43 0.60
O -0.97 0.75 1.48
N -2.00 1.39 0.85
O -1.83 1.78 -0.28
O -2.98 1.52 1.54
Si -0.19 -0.91 -0.72
H 0.54 1.35 0.16
H 0.89 0.06 1.31
H -0.37 -0.54 -2.14
H -1.67 -1.08 -0.35
H 0.24 -2.30 -0.42
O 1.76 -0.55 -1.17
N 2.62 -1.02 -0.32
O 3.78 -0.82 -0.61

Transition state (Å), 0.86 eV above it:
C 0.29 0.62 0.77
O -0.85 0.90 1.51
N -2.06 0.90 0.50
O -1.88 1.68 -0.44
O -3.12 0.72 1.08
Si -0.02 -0.68 -0.61
H 0.74 1.52 0.32
H 1.01 0.16 1.45
H -0.53 -0.37 -1.96
H -1.58 -0.44 -0.01
H -0.02 -2.12 -0.25
O 1.69 -0.62 -1.22
N 2.59 -1.14 -0.38
O 3.72 -1.08 -0.81

Product (Å), at -2.25 eV:
C 0.41 0.51 0.83
O -0.63 0.25 1.77
N -2.74 0.98 0.17
O -2.15 1.56 -0.78
O -3.98 0.89 0.11
Si 0.37 -0.73 -0.57
H 0.36 1.53 0.45
H 1.36 0.39 1.36
H -0.51 -0.46 -1.70
H -1.48 0.49 1.33
H 0.16 -2.09 -0.04
O 1.91 -0.74 -1.35
N 2.91 -1.27 -0.55
O 3.96 -1.26 -1.09

Changing bonds at start, saddle and product (Å; atoms numbered as listed): O2–N3 1.37, 1.57, 2.75; Si6–H10 1.53, 1.68, 2.91; O2–H10 2.68, 2.15, 0.99